Calculated reactions, lowest barriers found (electronic energies, gas phase; products apart; from a machine-learned potential, ±0.7 kcal/mol)

Start: C/C=C(\CN)SC(C)NS

| product | reaction energy (kcal/mol) | barrier (kcal/mol) |
|---|---|---|
| C/C=N\S.CCC(=S)CN | 13.1 | 36.4 |